Easiest reactions found, calculated (gas phase, electronic energies; reactants and products apart)

C[C@@H]1N[C@H]1C(O)(O)O
1. C[C@@H]1N[C@H]1C(=O)O.O; activation energy 40.2 ± 0.6 kcal/mol; energy change -2.5 ± 0.6 kcal/mol
2. CC1[CH-][NH2+]1.O=C(O)O; activation energy 45.8 ± 0.6 kcal/mol; energy change 51.9 ± 0.6 kcal/mol
3. C[C@H](N)[C@H]1OC1(O)O; activation energy 48.4 ± 0.6 kcal/mol; energy change 6.0 ± 0.6 kcal/mol
4. C/C=N/CC(O)(O)O; activation energy 68.6 ± 0.6 kcal/mol; energy change -10.8 ± 0.6 kcal/mol
5. CC/N=C/C(O)(O)O; activation energy 70.2 ± 0.6 kcal/mol; energy change -8.1 ± 0.6 kcal/mol
6. CC1NC1=C(O)O.O; activation energy 72.0 ± 0.6 kcal/mol; energy change 39.4 ± 0.6 kcal/mol
7. C=CC(N)C(O)(O)O; activation energy 74.4 ± 0.6 kcal/mol; energy change -6.0 ± 0.6 kcal/mol


CCC(C)(O)SC(C)=S
1. C/C=C(/C)O.CC(=S)S; activation energy 38.9 ± 0.6 kcal/mol; energy change 23.1 ± 0.6 kcal/mol
2. C=C(O)CC.CC(=S)S; activation energy 40.3 ± 0.6 kcal/mol; energy change 24.2 ± 0.6 kcal/mol
3. CC(=S)S.CCC(C)=O; activation energy 49.6 ± 0.6 kcal/mol; energy change 12.5 ± 0.6 kcal/mol
4. C=C(CC)SC(C)=S.O; activation energy 77.0 ± 0.6 kcal/mol; energy change 17.5 ± 0.6 kcal/mol
5. C.CCC(=O)SC(C)=S; activation energy 90.5 ± 0.6 kcal/mol; energy change 10.0 ± 0.6 kcal/mol
6. CC.CC(=O)SC(C)=S; activation energy 94.0 ± 0.6 kcal/mol; energy change 12.6 ± 0.6 kcal/mol


FC(F)(F)C1C=C(c2cccs2)C1
1. C=C(/C=C/C(F)(F)F)c1cccs1; activation energy 37.7 ± 0.9 kcal/mol; energy change -3.3 ± 0.9 kcal/mol
2. C=C(/C=C\C(F)(F)F)c1cccs1; activation energy 39.2 ± 0.9 kcal/mol; energy change 1.4 ± 0.9 kcal/mol


O=C(O)CC1C=C([SiH3])C1
1. C=C([SiH3])/C=C\CC(=O)O; activation energy 40.0 ± 0.7 kcal/mol; energy change -5.3 ± 0.6 kcal/mol
2. O=C1C[C@@H]2C[C@@H]([SiH3])[C@@H]2O1; activation energy 57.5 ± 0.7 kcal/mol; energy change -9.9 ± 0.6 kcal/mol
3. O=C1C[C@H]2C[C@]([SiH3])(C2)O1; activation energy 60.5 ± 0.6 kcal/mol; energy change -3.5 ± 0.6 kcal/mol
4. CC1C=C([SiH3])C1.O=C=O; activation energy 76.3 ± 0.6 kcal/mol; energy change -4.5 ± 0.6 kcal/mol
5. O[C@@H]1C[C@H]2CC(=[SiH2])[C@H]2O1; activation energy 81.6 ± 0.7 kcal/mol; energy change 36.1 ± 0.6 kcal/mol


CC(C)=N[SiH3].N/N=C1/[C@H]2O[C@@H]12
1. C=C(C)N([SiH3])[C@]1(NN)[C@@H]2O[C@@H]21; activation energy 25.8 ± 0.8 kcal/mol; energy change -20.2 ± 0.8 kcal/mol


C=CCC(=N)N.CCN=C=S
1. C=C/C=C(\N)N/C(S)=N\CC; activation energy 32.8 ± 0.8 kcal/mol; energy change 4.2 ± 0.8 kcal/mol
2. C/C=N/C(=S)CCCC(=N)N; activation energy 39.5 ± 0.8 kcal/mol; energy change -14.1 ± 0.8 kcal/mol
3. C=CCC(N)(N)C(=S)/N=C\C; activation energy 39.8 ± 0.8 kcal/mol; energy change 4.1 ± 0.8 kcal/mol


FC#C[C@@]12C[C@@H]1C=N2
1. FC#CC1=NC=CC1; activation energy 22.8 ± 2.2 kcal/mol; energy change -47.9 ± 0.6 kcal/mol
2. C=C1CN=C1C#CF; activation energy 58.8 ± 2.1 kcal/mol; energy change -20.0 ± 0.6 kcal/mol
3. FC#Cc1ccc[nH]1; activation energy 68.1 ± 0.6 kcal/mol; energy change -64.8 ± 0.6 kcal/mol
4. FC#CC1=NCC=C1; activation energy 75.5 ± 0.6 kcal/mol; energy change -49.0 ± 0.6 kcal/mol


C=CCC(=S)OC(=C)F
1. C=CC=C=S.CC(=O)F; activation energy 46.0 ± 0.6 kcal/mol; energy change -4.3 ± 0.6 kcal/mol
2. C=C(F)OC1C=CCS1; activation energy 58.9 ± 0.6 kcal/mol; energy change -11.1 ± 0.6 kcal/mol
3. C=C/C=C(\S)OC(=C)F; activation energy 66.2 ± 0.6 kcal/mol; energy change 7.8 ± 0.6 kcal/mol